Substituent effects on [R]NC(=O)NS(C)(=O)=O ([1,3] hydrogen shift), computed (electronic energies, gas phase; lowest routes found; ±0.7 kcal/mol)

R = chloromethyl: CS(=O)(=O)NC(=O)NCCl → CS(=O)(=O)/N=C(/O)NCCl

barrier relative to R = H, reaction energy (kcal/mol)
R = 4-methylphenyl, -0.8, 7.5
R = acetyl, 0.8, 7.6
R = H, 0.0, 7.2
R = dimethylamino, 0.1, 7.2
R = aminomethyl, -0.5, 8.9
R = chloromethyl, 1.7, 8.9
(R = H: 39.7 kcal/mol)